Loss of methane, calculated barrier and reaction energy (gas phase, no zero-point energy; products apart; closed-shell steps only)

barrier, reaction energy in kJ/mol
- CC/C(F)=C(\C=O)CN → C.C=C(F)C(=C=O)CN: 376 ± 9, 99 ± 3
- CCc1c(N)sc(C)c1C → C.C=C1C(=N)SC(C)=C1C: 300 ± 3, 88 ± 3
- C#CC1C[NH+]1[BH2-]C → BN1CC1C#C.C: 205 ± 2, 3 ± 2
- CO/C(C)=C(\C)[SiH2]C → C.C=C(OC)C(C)=[SiH2]: 324 ± 2, 179 ± 2
- CS[Si]1(C)CS1 → C.C[Si](=S)C=S: 337 ± 9, 137 ± 2
- C/C(N)=C/C(C)(O)O → C.C/C(N)=C/C(=O)O: 309 ± 2, -54 ± 2
- CC(C)C(CN)CN → C.C=CC(CN)CN: 396 ± 9, 87 ± 2
- CCC(C)(N)C(C)(C)N → C.C/C=C(/N)C(C)(C)N: 400 ± 3, 74 ± 3
- C[C@@H]1C[C@@](O)(SCF)CN1 → C.OC1(SCF)CC=NC1: 370 ± 9, 62 ± 3
- CO/C(=C/N)C(C)C → C.C/C=C(/C=N)OC: 290 ± 2, 71 ± 2